Loss of methanethiol, calculated (electronic energies, gas phase; products apart; closed-shell steps only; ±0.7 kcal/mol)

reaction energy, barrier in kcal/mol
C#CC(S)(SC)/C(=N\C)OC | C#CC(=S)/C(=N\C)OC.CS | 16.1 | 35.7
CSC(C)(S)C(=O)C#CO | CC(=S)C(=O)C#CO.CS | 21.5 | 38.6
C=C1CCCC1(O)SC | C=C1CCCC1=O.CS | 10.3 | 43.9
CS[C@](N)(F)[C@@](N)(O)C(C)=S | CC(=S)C(N)(O)C(=N)F.CS | 19.4 | 51.9
C=C1CCCC1(O)SC | C=C1CCC=C1O.CS | 18.9 | 54.6
CCO/C(C)=C(\Cl)C(C)SC | C=C(OCC)/C(Cl)=C\C.CS | 21.0 | 60.0
CSC=C=C(C)F | C#CC(=C)F.CS | 27.5 | 63.4